Easiest reactions found, calculated (gas phase, electronic energies; reactants and products apart; closed-shell steps only; machine-learned potential)

# CC1=C(C)O[C@H]2C[C@H]2C1
- CC(=O)C(C)CC1C=C1: energy change 111 ± 2 kJ/mol; activation energy 253 ± 2 kJ/mol
- C=CC1CC(C)=C(C)O1: energy change -31 ± 2 kJ/mol; activation energy 281 ± 9 kJ/mol
- CC1=COC(C)=C(C)C1: energy change -65 ± 2 kJ/mol; activation energy 284 ± 2 kJ/mol
- C/C(O)=C(\C)CC1C=C1: energy change 158 ± 2 kJ/mol; activation energy 351 ± 2 kJ/mol

# OC1(F)BCO1
- OC1=[O+]C[BH-]1F: energy change -168 ± 2 kJ/mol; activation energy 17 ± 2 kJ/mol  ([1,2] shift of a group)
- O=C(F)BCO: energy change -99 ± 2 kJ/mol; activation energy 151 ± 2 kJ/mol

# C[C@H]1N[C@@H](N(C)[C@H](O)Br)[C@@H]1O
- C/C=N/[C@H](CO)N(C)[C@H](O)Br: energy change -6 ± 3 kJ/mol; activation energy 290 ± 3 kJ/mol

# C#CN(O)C=S.CB(O)C(C)Cl
- C=C=[N+]([O-])C=S.CB(O)C(C)Cl: energy change 76 ± 4 kJ/mol; activation energy 146 ± 4 kJ/mol
- C#CN(O)CSOB(C)C(C)Cl: energy change 61 ± 4 kJ/mol; activation energy 304 ± 4 kJ/mol  (addition)